Calculated relative energies of isomers, kJ/mol (electronic energies, gas phase; best shapes found; ±1.8 kJ/mol)

isomer,energy
CCSC(F)=S,0
CC(F)C(=S)S,5
CC(S)C(F)=S,14
C[C@H]1S[C@]1(F)S,44
C/C(S)=C(\F)S,46
C=CC(F)(S)S,60
C/C=[S+]\[C-](F)S,213